[1,5] shift of a group, calculated reaction energy (gas phase, electronic energies; closed-shell steps only; machine-learned potential)

(reaction energy; kJ/mol)
O=C=C1OSN2C=C12>>O=C1SO/C1=C1C=N/1  -202 ± 2
CC(=O)/C=C1/NC1C>>CC1=CC(=N)C(C)O1  -128 ± 2
C[C@@H]1C2=C=C=C(O)[C@@]1(O)CO2>>C[C@@H]1C(=O)C#C[C@@]2(O)C[C@@]12O  -217 ± 2
FC1=CC(N=S)C=C1F>>FC1=C(F)C(N=S)C=C1  16 ± 9
C/N=C(\Br)C#COCN>>CN(CN)C(Br)=C=C=O  -94 ± 3
COc1cc(=O)[nH]o1>>COC(=O)/C=C1\NO1  113 ± 2
CSCC(C=C=C=C=O)SC>>CSC/C=C/C#CC(=O)SC  -73 ± 3
CC1=C(C)C(C)N=C1>>CC1=CN=CC1(C)C  22 ± 2
C=C/C=[O+]\C(C)(C)C>>CC/C=C\[O+]=C(C)C  -2 ± 1
CC/N=C\C(=N)N>>C=N/C=C(/N)NC  37 ± 2